Calculated reaction path (gas phase, no zero-point energy; ±0.6 kcal/mol)

NCOCSCC(N)=O → N=C(O)CSCOCN ([1,3] hydrogen shift)

Reactant (Å):
N -0.967 0.221 1.902
C 0.181 1.071 1.830
O 1.395 0.383 1.522
C 1.708 0.260 0.167
S 1.500 -1.389 -0.559
C -0.298 -1.491 -0.670
C -0.928 -0.350 -1.448
N -0.410 -0.123 -2.678
O -1.858 0.298 -0.994
H -1.640 0.385 1.168
H -1.402 0.214 2.807
H 0.040 1.858 1.085
H 0.379 1.528 2.796
H 1.146 0.982 -0.433
H 2.773 0.454 0.041
H -0.728 -1.505 0.327
H -0.511 -2.433 -1.177
H -0.746 0.672 -3.188
H 0.477 -0.528 -2.921

Transition state (Å), 47 kcal/mol above it:
N -0.977 0.335 1.770
C 0.208 1.140 1.771
O 1.406 0.402 1.537
C 1.754 0.205 0.197
S 1.552 -1.478 -0.446
C -0.242 -1.566 -0.632
C -0.772 -0.489 -1.519
N -0.386 -0.112 -2.702
O -1.758 0.279 -1.177
H -1.623 0.566 1.031
H -1.440 0.301 2.661
H 0.140 1.928 1.017
H 0.369 1.593 2.745
H 1.220 0.899 -0.459
H 2.825 0.379 0.093
H -0.720 -1.502 0.340
H -0.446 -2.536 -1.085
H -1.397 0.679 -2.374
H 0.399 -0.513 -3.192

Product (Å), at 12 kcal/mol:
N -0.686 1.476 1.033
C 0.612 1.491 1.662
O 1.312 0.288 1.405
C 1.679 0.150 0.050
S 1.558 -1.564 -0.478
C -0.225 -1.741 -0.365
C -1.003 -1.056 -1.459
N -0.596 -0.565 -2.550
O -2.318 -1.028 -1.146
H -1.002 2.399 0.785
H -1.385 1.035 1.611
H 1.171 2.347 1.276
H 0.583 1.551 2.748
H 1.032 0.759 -0.582
H 2.722 0.434 -0.097
H -0.557 -1.361 0.598
H -0.445 -2.808 -0.393
H -2.756 -0.610 -1.897
H 0.411 -0.687 -2.623

Bond lengths, start to saddle to product (Å; atoms in order): N8–H18 1.00, 1.32, 2.26; O9–H18 2.49, 1.31, 0.96


CCC1=C(F)OCN1 → C=[NH+]/C(CC)=C(\[O-])F (ring opening)

Reactant (Å):
C 0.499 -0.901 1.960
C 0.711 -1.168 0.472
C 0.031 -0.166 -0.387
C -0.956 -0.303 -1.269
F -1.599 -1.384 -1.652
O -1.377 0.840 -1.863
C -0.279 1.736 -1.545
N 0.348 1.248 -0.333
H -0.559 -0.939 2.215
H 1.022 -1.641 2.564
H 0.883 0.081 2.238
H 0.334 -2.157 0.211
H 1.781 -1.160 0.253
H 0.429 1.665 -2.372
H -0.673 2.742 -1.444
H -0.094 1.662 0.483

Transition state (Å), 18 kcal/mol above it:
C 0.451 -0.886 1.890
C 0.725 -1.150 0.408
C 0.091 -0.153 -0.497
C -0.999 -0.302 -1.323
F -1.540 -1.523 -1.431
O -1.558 0.635 -1.958
C -0.072 1.910 -1.392
N 0.273 1.252 -0.302
H -0.620 -0.902 2.093
H 0.928 -1.638 2.515
H 0.843 0.084 2.200
H 0.340 -2.131 0.133
H 1.804 -1.181 0.242
H 0.375 1.600 -2.320
H -0.496 2.900 -1.308
H -0.041 1.636 0.581

Product (Å), at -4 kcal/mol:
C -0.234 -1.031 1.844
C 0.633 -0.983 0.587
C 0.094 -0.082 -0.483
C -0.976 -0.415 -1.341
F -1.418 -1.688 -1.114
O -1.505 0.247 -2.195
C 0.352 2.198 -1.379
N 0.626 1.167 -0.597
H -1.236 -1.375 1.595
H 0.187 -1.712 2.583
H -0.319 -0.044 2.298
H 0.743 -1.988 0.184
H 1.643 -0.651 0.849
H -0.443 2.114 -2.094
H 0.966 3.072 -1.255
H 1.389 1.322 0.048

Bond lengths, start to saddle to product (Å; atoms in order): O6–C7 1.45, 2.04, 2.81


C[BH-](C)[S+]1CC1c1cccs1 → C=Cc1cccs1.CBSC

Reactant (Å):
C -1.574 0.749 0.650
S -0.377 1.225 -0.614
C -0.652 -0.353 0.296
C -1.095 -1.539 -0.448
C -0.605 -2.809 -0.296
C -1.263 -3.756 -1.123
C -2.238 -3.185 -1.890
S -2.358 -1.498 -1.617
H -2.596 0.683 0.301
H -1.418 1.257 1.591
H 0.153 -0.539 0.994
H 0.195 -3.047 0.389
H -1.028 -4.808 -1.149
H -2.885 -3.658 -2.607
C 1.527 1.478 1.695
B 1.050 2.315 0.417
C 2.168 2.582 -0.701
H 2.209 2.115 2.265
H 2.095 0.579 1.438
H 0.738 1.191 2.398
H 0.345 3.267 0.669
H 1.787 3.063 -1.605
H 2.699 1.675 -1.003
H 2.918 3.258 -0.282

Transition state (Å), 32 kcal/mol above it:
C -1.904 1.065 0.314
S 0.201 1.355 -0.537
C -1.341 -0.159 0.564
C -1.575 -1.365 -0.200
C -0.894 -2.554 -0.080
C -1.394 -3.567 -0.934
C -2.451 -3.135 -1.686
S -2.840 -1.501 -1.363
H -2.568 1.208 -0.528
H -1.849 1.859 1.040
H -0.730 -0.282 1.449
H -0.056 -2.677 0.592
H -0.996 -4.567 -0.988
H -3.028 -3.693 -2.403
C 2.221 1.017 1.552
B 1.355 2.033 0.692
C 2.120 2.358 -0.915
H 3.091 1.497 2.007
H 2.570 0.165 0.966
H 1.622 0.620 2.377
H 1.053 3.093 1.162
H 1.726 3.131 -1.562
H 2.564 1.538 -1.470
H 2.896 2.804 -0.284

Product (Å), at -13 kcal/mol:
C -1.922 1.536 1.187
S 1.546 0.383 -1.251
C -1.501 0.283 1.393
C -1.427 -0.762 0.388
C -0.818 -1.984 0.522
C -0.857 -2.762 -0.665
C -1.503 -2.120 -1.682
S -2.066 -0.575 -1.202
H -2.254 1.872 0.214
H -1.939 2.256 1.992
H -1.163 -0.010 2.381
H -0.345 -2.299 1.441
H -0.427 -3.746 -0.761
H -1.686 -2.473 -2.682
C 2.249 0.033 1.514
B 1.768 1.007 0.386
C 0.951 1.794 -2.214
H 3.233 0.346 1.872
H 2.314 -1.009 1.203
H 1.581 0.098 2.375
H 1.567 2.166 0.588
H -0.088 1.620 -2.485
H 1.549 1.882 -3.117
H 1.034 2.704 -1.627

Changing bonds at start, saddle and product (Å; atoms numbered as listed): C1–S2 1.81, 2.29, 4.39; S2–C3 1.84, 2.43, 4.04; B16–C17 1.60, 1.81, 2.84; S2–C17 2.89, 2.20, 1.81